Isomers by computed energy, kcal/mol (electronic energies, gas phase; best shapes found; from a machine-learned potential)

CC1=C[C@@H]2C=C[C@@H](O)C[C@@H]2O1 ≈ CC(=O)C[C@H]1C=C[C@H](O)C=C1 < C=C1C[C@@H]2C=C[C@@H](O)[C@@H](C2)O1 < C=CC(/C=C\C=O)CC(C)=O < C#CC(C/C=C/O)CC(C)=O
0.0, 0.0, 4.0 ± 0.5, 14.9 ± 0.5, 34.8 ± 0.4

NC1CNCOC1 < N=CCCOCN < N/C=C/COCN < C/N=C/COCN < NCOCC1CN1 < [CH2-]/[NH+]=C/COCN
0.0, 8.5 ± 0.5, 9.0 ± 0.5, 12.8 ± 0.5, 23.6 ± 0.5, 44.8 ± 0.5

C#C[C@H]1C=C[C@@H](N(C)C)C=C1 < C#CC1=C[C@@H]2[C@H](C1)[C@@H]2N(C)C < C#C[C@@H]1C=[C-][C@H]([NH+](C)C)C=C1
0.0, 3.9 ± 0.8, 63.0 ± 0.8

C=C=C[C@@H]1C=CC=C[C@H]1CF < C#CC[C@H]1C=C[C@H](CF)C=C1 < FC[C@@H]1C=C[C@H]2C=C=C[C@H]2C1
0.0, 0.5 ± 0.8, 33.7 ± 2.1